Calculated reactions, lowest barriers found (electronic energies, gas phase; reactants and products apart; closed-shell steps only; ±3 kJ/mol)

From COC1NC(F)=CO1
* CO[C@@H]1N[C@@H](F)[C]O1, barrier 267 kJ/mol   ΔE = +144 kJ/mol  ([1,2] hydrogen shift)
* CC(OC=O)C(=N)F, barrier 294 kJ/mol   ΔE = -148 kJ/mol
* CO/C=N\C(F)C=O, barrier 298 kJ/mol   ΔE = -25 kJ/mol
* CO/C=N/C(F)C=O, barrier 304 kJ/mol   ΔE = -43 kJ/mol


From O=C1CC(CF)C(=O)N1
* O=C1N=C(O)CC1CF, barrier 226 kJ/mol   ΔE = +66 kJ/mol  ([1,3] hydrogen shift)
* O=C1CC(CF)C(O)=N1, barrier 232 kJ/mol   ΔE = +72 kJ/mol  ([1,3] hydrogen shift)
* C=C1CC(=O)NC1=O.F, barrier 258 kJ/mol   ΔE = +46 kJ/mol  (loss of hydrogen fluoride)
* O=C1CC(CF)=C(O)N1, barrier 324 kJ/mol   ΔE = +96 kJ/mol  ([1,3] hydrogen shift)
* O=C1NC(O)=CC1CF, barrier 332 kJ/mol   ΔE = +103 kJ/mol  ([1,3] hydrogen shift)
* NC(=O)C(C=C=O)CF, barrier 342 kJ/mol   ΔE = +131 kJ/mol
* N=C1CC(CF)C(=O)O1, barrier 360 kJ/mol   ΔE = +86 kJ/mol  ([1,3] shift of a group)
* N=C1OC(=O)CC1CF, barrier 364 kJ/mol   ΔE = +77 kJ/mol  ([1,3] shift of a group)
* NC(=O)CC(=C=O)CF, barrier 368 kJ/mol   ΔE = +140 kJ/mol
* CC(CF)C(=O)N=C=O, barrier 456 kJ/mol   ΔE = +78 kJ/mol
* O=C=NC(=O)CCCF, barrier 461 kJ/mol   ΔE = +75 kJ/mol


From CSC(C)C1=CCO1
* C=CC(=O)C(C)SC, barrier 117 kJ/mol   ΔE = -118 kJ/mol  (ring opening)
* C/C=C1\CCO1.C=S, barrier 170 kJ/mol   ΔE = +88 kJ/mol
* C#CC(C)SC.C=O, barrier 318 kJ/mol   ΔE = +93 kJ/mol  (retro-[2+2] cycloaddition)


From CC(CN=O)CSCF
* C=CCSCF.C=NO, barrier 204 kJ/mol   ΔE = +46 kJ/mol
* C/C=C/SCF.C=NO, barrier 204 kJ/mol   ΔE = +41 kJ/mol
* CC(/C=N/O)CSCF, barrier 256 kJ/mol   ΔE = -66 kJ/mol  ([1,3] hydrogen shift)
* C=S.CC(CF)CN=O, barrier 337 kJ/mol   ΔE = +103 kJ/mol


From O=C1CC(Oc2ccccc2)C(=O)N1
* O=C1N=C(O)CC1Oc1ccccc1, barrier 226 kJ/mol   ΔE = +67 kJ/mol  ([1,3] hydrogen shift)
* O=C1CC(Oc2ccccc2)C(O)=N1, barrier 230 kJ/mol   ΔE = +67 kJ/mol  ([1,3] hydrogen shift)
* O=C1NC(O)=CC1Oc1ccccc1, barrier 330 kJ/mol   ΔE = +102 kJ/mol  ([1,3] hydrogen shift)
* CC(Oc1ccccc1)C(=O)N=C=O, barrier 460 kJ/mol   ΔE = +56 kJ/mol
* O=C=NC(=O)CCOc1ccccc1, barrier 463 kJ/mol   ΔE = +64 kJ/mol


From C/C=C(/C)SN.C/C=C1\CON1
* C/C=C(/C)[SH]=N.C/C=C1\CON1, barrier 303 kJ/mol   ΔE = +166 kJ/mol  ([1,2] hydrogen shift)